Partners for CC(=O)CCN=C=S: lowest calculated barriers found (gas phase, electronic energies; relative to the pair in contact; products in contact; from a machine-learned potential, ±0.7 kcal/mol)

barrier and reaction energy in kcal/mol
methanethiolate → C/C([O-])=C/CN=C=S.CS   11.1   +3.4
borohydride → B.CC(=O)CC/N=C/[S-]   14.0   +9.2
cyanomethanide → C/C([O-])=C/CN=C=S.CC#N   9.1   -16.1
acetaldehyde enolate → C=CO/C([S-])=N\CCC(C)=O   7.8   -8.4
chloride → CC(=O)CCCl.N#C[S-]   25.9   -0.2
methaniminium → CC(=O)CCN(C#[S+])CN   10.7   +3.7